Calculated start, saddle point and product (gas phase, electronic energies; machine-learned potential, ±0.02 eV)

C=C(O[C@@H](C)C#CC)[C@@H](C)O → CC=C=C(C)CC(=O)C(C)O ([3,3] sigmatropic shift)

Reactant (Å):
C -0.678 1.641 -0.541
C -0.656 0.352 -0.884
O -0.451 -0.704 -0.047
C -0.238 -0.421 1.336
C -0.392 -1.740 2.067
C 1.082 0.175 1.566
C 2.179 0.632 1.771
C 3.509 1.187 2.001
C -0.851 -0.159 -2.293
C -1.959 -1.197 -2.367
O -1.077 0.894 -3.210
H -0.498 1.984 0.465
H -0.824 2.376 -1.315
H -1.014 0.277 1.667
H -1.383 -2.149 1.884
H 0.357 -2.446 1.714
H -0.255 -1.588 3.135
H 4.094 1.160 1.083
H 3.445 2.221 2.333
H 4.040 0.615 2.760
H 0.089 -0.615 -2.607
H -2.051 -1.557 -3.389
H -2.909 -0.751 -2.063
H -1.752 -2.036 -1.707
H -1.951 1.248 -3.035

Transition state (Å), 1.36 eV above it:
C -0.251 1.546 0.029
C -0.678 0.291 -0.382
O -1.129 -0.568 0.490
C -0.365 -0.674 1.913
C -0.324 -2.166 2.119
C 0.874 0.033 1.846
C 1.229 0.968 1.058
C 2.388 1.817 0.692
C -0.346 -0.279 -1.747
C -1.476 -1.138 -2.285
O 0.022 0.741 -2.661
H -0.771 2.012 0.855
H 0.124 2.215 -0.732
H -1.067 -0.192 2.593
H -1.313 -2.592 1.965
H 0.381 -2.625 1.429
H -0.002 -2.380 3.137
H 2.645 1.686 -0.358
H 2.167 2.872 0.853
H 3.246 1.542 1.301
H 0.551 -0.892 -1.630
H -1.188 -1.563 -3.244
H -2.375 -0.534 -2.423
H -1.711 -1.938 -1.588
H -0.775 1.215 -2.909

Product (Å), at -0.72 eV:
C -0.462 1.715 -0.032
C -1.174 0.587 -0.740
O -2.332 0.307 -0.525
C 0.060 -0.655 2.660
C 0.067 -2.132 2.384
C 0.361 0.258 1.771
C 0.640 1.157 0.859
C 2.036 1.661 0.619
C -0.344 -0.177 -1.777
C -1.036 -1.429 -2.259
O -0.041 0.724 -2.843
H -1.193 2.278 0.542
H -0.012 2.368 -0.781
H -0.215 -0.335 3.660
H -0.915 -2.562 2.579
H 0.330 -2.331 1.347
H 0.784 -2.642 3.027
H 2.340 1.454 -0.409
H 2.075 2.742 0.755
H 2.747 1.196 1.297
H 0.622 -0.419 -1.332
H -0.416 -1.928 -3.002
H -2.003 -1.185 -2.697
H -1.218 -2.108 -1.429
H -0.846 0.849 -3.352

Changing bonds at start, saddle and product (Å; atoms numbered as listed): O3–C4 1.43, 1.62, 4.10; C1–C7 3.81, 1.89, 1.52